Calculated reaction energies (electronic energies, gas phase; reactants and products apart)

# C=C(N)/C=N/CN(C)C
→ C=NC.C=NCC(=C)N: ΔE = +24 ± 1 kcal/mol
→ CC(=N)/C=N/CN(C)C: ΔE = +1 ± 1 kcal/mol  ([1,3] hydrogen shift)

# C1=CC2=C(CN1)N2
→ [NH-]C1=C=CC=[NH+]C1: ΔE = -20 ± 2 kcal/mol  (ring opening)
→ N=c1cc[nH]cc1: ΔE = -87 ± 1 kcal/mol
→ C=C1N/C1=C/C=N: ΔE = -23 ± 1 kcal/mol  (ring opening)
→ C1=C2N=C2CNC1: ΔE = -3 ± 1 kcal/mol  ([1,5] hydrogen shift)

# C#CC(C)CS.CCC1=C(C)N1
→ CCC1=N[C@]1(C)/C=C/[C@H](C)CS: ΔE = -70 ± 1 kcal/mol  (addition)
→ CC[C@]1(C=C=C(C)CS)N[C@@H]1C: ΔE = -60 ± 1 kcal/mol  (addition)
→ C=C=CC.C=S.CCC1=C(C)N1: ΔE = +27 ± 1 kcal/mol